Easiest computed reactions found for CC/C=C/O, by partner (electronic energies, gas phase; relative to separate molecules; closed-shell steps only; ±0.5 kcal/mol)

| partner | products | barrier (kcal/mol) | reaction energy (kcal/mol) |
|---|---|---|---|
| phosphaethene | CCC(C=O)PC | 6 | -39 |
| hydrogen chloride | CCCC(O)Cl | 25 | -20 |
| N,N-dimethylvinylamine | C/C=C\C(O)CCN(C)C | 41 | -20 |
| acetic acid | CCC(C=O)C(C)(O)O | 26 | -8 |
| vinyl alcohol | CCCC(O)CC=O | 29 | -31 |
| ammonia | CCCC(N)O | 56 | -18 |